Easiest reactions found, calculated (gas phase, no zero-point energy; products apart; closed-shell steps only)

reaction, barrier, reaction energy (eV)
CC1=C[SiH2]CC(S)O1 -> CC(=O)C[SiH2]CC=S | 1.09 ± 0.02 | -0.11 ± 0.02
CC1=C[SiH2]CC(S)O1 -> C/C(O)=C/[SiH2]CC=S | 1.91 ± 0.02 | 0.31 ± 0.02
CC1=C[SiH2]CC(S)O1 -> CC(=O)C[SiH2]/C=C/S | 2.65 ± 0.03 | -0.02 ± 0.02
CC1=C[SiH2]CC(S)O1 -> C[C@H]1O[C@H]2C[SiH2][C@@H]1S2 | 2.67 ± 0.09 | -0.24 ± 0.02
CC1=C[SiH2]CC(S)O1 -> CC(=O)C[SiH2]/C=C\S | 2.90 ± 0.03 | 0.06 ± 0.02
C/C=C(/C[SiH3])C(C)CO -> C/C=C(/CC)C[SiH3].C=O | 1.84 ± 0.03 | 0.82 ± 0.03
C/C=C(/C[SiH3])C(C)CO -> CC[C@]1([C@@H](C)CO)C[SiH2]1 | 2.42 ± 0.03 | 0.56 ± 0.03
C/C=C(/C[SiH3])C(C)CO -> C/C=C(/C)C(C)CO[SiH3] | 2.44 ± 0.03 | -0.95 ± 0.03
C/C=C(/C[SiH3])C(C)CO -> C=C(C)/C(=C\C)C[SiH3].O | 3.13 ± 0.03 | 0.44 ± 0.03
C/C=C(/C[SiH3])C(C)CO -> C/C=C(/C[SiH2]O)C(C)C | 3.44 ± 0.03 | -1.82 ± 0.03
C/C=C(/C[SiH3])C(C)CO -> C.C=C/C(=C/CO)C[SiH3] | 3.55 ± 0.03 | 0.81 ± 0.03
C/C=C(/C[SiH3])C(C)CO -> C.C=C/C(=C\CO)C[SiH3] | 3.84 ± 0.03 | 0.87 ± 0.03
CS[C@]1(C)C(=O)OC[C@H]1C=O -> C=C(SC)C(=O)OC/C=C\O | 2.51 ± 0.03 | 0.87 ± 0.03
CS[C@]1(C)C(=O)OC[C@H]1C=O -> CSC1(C)C(=O)OC/C1=C/O | 2.98 ± 0.03 | 0.23 ± 0.03
CS[C@]1(C)C(=O)OC[C@H]1C=O -> CSC(C)(C=O)C(C=O)C=O | 3.55 ± 0.03 | 0.98 ± 0.03
CS[C@]1(C)C(=O)OC[C@H]1C=O -> C=C(C=O)C(C)(SC)C(=O)O | 3.91 ± 0.03 | 0.33 ± 0.03